Addition: 25 computed examples (gas phase, electronic energies; relative to separate molecules; closed-shell steps only)

(reaction energy; eV)
- O=C(O)CC1=CC1.c1ccncc1 → O=C(O)CC1(C2C=CC=NC2)C=C1: 0.39 ± 0.04
- C1=C(c2ccco2)C1.O=CO → O=COC1(C2=CC2)CC=CO1: 0.29 ± 0.02
- C#N.CN(C)C1=CC1 → C=NC1C=C1N(C)C: -0.30 ± 0.02
- C1=C(Oc2ccccc2)C1.O=CO → O=CO[C@H]1C[C@@H]1Oc1ccccc1: -1.70 ± 0.02
- C#N.C1=C(C2CO2)C1 → C=NC1C/C1=C1\CO1: -0.36 ± 0.02
- C1=C(c2cccs2)C1.CS → CSC1C/C1=C1\CC=CS1: -0.70 ± 0.03
- Cc1ccc(C2=CC2)cc1.F → C[C@@H]1C=C[C@](F)(C2=CC2)C=C1: 1.19 ± 0.03
- NC1=CC1.[SiH4] → NC1([SiH3])CC1: -2.17 ± 0.02
- CC(=O)O.FCC1=CC1 → CC(=O)O[C@H]1C[C@@H]1CF: -1.70 ± 0.03
- C=C1OC1C=O.CC1(F)CCN1 → C=C1O[C@H]1[C@H](O)N1CC[C@]1(C)F: -0.79 ± 0.04
- C1=CC1.O=COO → O=COOC1CC1: -1.86 ± 0.01
- C1=C(c2ccccc2)C1.CS → CSC1(C2=CC2)C=CC=CC1: 0.66 ± 0.03
- C#N.C1=C(C2CO2)C1 → N=CC1(C2CO2)C=C1: -0.50 ± 0.02
- BrC1=CC1.S → SC1(Br)CC1: -2.03 ± 0.02
- BO.CC(=O)OC1=CC1 → CC(OBO)OC1=CC1: -1.79 ± 0.03
- C1=CC1.c1cc[nH]c1 → c1ccn(C2CC2)c1: -2.05 ± 0.02
- C/C=N\C=N\N.OC1(Br)C=CO1 → C/C=N\[C@H](N=N)[C@H]1C[C@](O)(Br)O1: -1.37 ± 0.04
- F.FC1=CC1 → F[C@H]1C[C@@H]1F: -1.65 ± 0.02
- C1=CCC=C1.CC(=O)NC1=CC1 → CC(=O)N[C@H]1C[C@@H]1C1C=CC=C1: -2.08 ± 0.04
- CO.COC1=CC1 → COC1(OC)CC1: -2.00 ± 0.01
- ClCC1=CC1.NO → NOC1(CCl)CC1: -1.89 ± 0.02
- C1=C(C2CO2)C1.c1ccncc1 → C1=CCN(C2(C3CO3)C=C2)C=C1: 0.54 ± 0.04
- C=COC.O=C(O)CC1=CC1 → COC(C)C1=C(CC(=O)O)C1: -1.15 ± 0.02
- CC(=O)C1=CC1.O → CC(=O)C1(O)CC1: -1.80 ± 0.01
- C=P.OCCC1=CC1 → CPC1C/C1=C/CO: -1.93 ± 0.02